Computed barriers for different R in [R][SiH2]Cl with formic acid (gas phase, no zero-point energy; reactants and products apart; lowest routes found)

R = formyl: O=CO.O=C[SiH2]Cl → O=CO[SiH](Cl)C=O.[H][H]

| R | barrier (eV) | reaction energy (eV) |
|---|---|---|
| methylsulfonyl | 1.60 ± 0.03 | -0.77 ± 0.03 |
| methylthio | 1.75 ± 0.02 | -0.73 ± 0.02 |
| formyl | 1.77 ± 0.02 | -0.77 ± 0.02 |
| methoxy | 1.77 ± 0.02 | -0.88 ± 0.02 |
| trifluoromethoxy | 1.82 ± 0.03 | -0.81 ± 0.03 |
| H | 1.83 ± 0.02 | -0.73 ± 0.02 |
| phenoxy | 1.83 ± 0.04 | -0.77 ± 0.04 |
| allyl | 1.83 ± 0.02 | -0.80 ± 0.02 |
| 4-cyanophenyl | 1.86 ± 0.04 | -0.81 ± 0.04 |
| difluoromethyl | 1.87 ± 0.02 | -0.78 ± 0.02 |
| hydroxymethyl | 1.88 ± 0.02 | -0.85 ± 0.02 |
| chloro | 1.90 ± 0.02 | -0.74 ± 0.02 |
| acetamido | 1.91 ± 0.03 | -0.81 ± 0.03 |
| bromo | 1.92 ± 0.02 | -0.72 ± 0.02 |
| ethynyl | 2.05 ± 0.02 | -0.74 ± 0.02 |